Easiest reactions found, calculated (gas phase, no zero-point energy; from a machine-learned potential, ±0.6 kcal/mol)

Reactions of N#C/C(S)=C(\N)C=O
- N#CC(=S)/C(N)=C\O: Ea = 12.6 kcal/mol, ΔE = 7.6 kcal/mol  ([1,5] hydrogen shift)
- N#C[C@@H]1S[C@@]1(N)C=O: Ea = 46.4 kcal/mol, ΔE = 6.1 kcal/mol
- N=C=C(S)C(=N)C=O: Ea = 56.5 kcal/mol, ΔE = 24.8 kcal/mol  ([1,5] hydrogen shift)
- N=C1S/C1=C(/N)C=O: Ea = 70.0 kcal/mol, ΔE = 27.0 kcal/mol